Calculated reactions, lowest barriers found (gas phase, no zero-point energy; products apart, ions in contact; closed-shell steps only)

{"reactant": "OC=C=C(Cl)Cl", "reactions_ev": [{"product": "Cl.O=CC#CCl", "barrier": 1.49, "reaction_energy": 0.58, "error": 0.02, "type": "loss of hydrogen chloride"}, {"product": "O=CC=C(Cl)Cl", "barrier": 1.84, "reaction_energy": -1.07, "error": 0.02, "type": "[1,3] hydrogen shift"}, {"product": "OC(Cl)C#CCl", "barrier": 2.1, "reaction_energy": 0.2, "error": 0.02, "type": "[1,3] shift of a group"}, {"product": "C#CC(O)(Cl)Cl", "barrier": 3.19, "reaction_energy": 0.18, "error": 0.02, "type": "[1,3] shift of a group"}]}

{"reactant": "CNNC(C)CCl", "reactions_ev": [{"product": "C=C(C)NNC.Cl", "barrier": 2.54, "reaction_energy": 0.65, "error": 0.02, "type": "loss of hydrogen chloride"}, {"product": "C=C(C)N[NH2+]C.[Cl-]", "barrier": 2.81, "reaction_energy": 0.26, "error": 0.02, "type": "loss of chloride"}, {"product": "C=N.CC(N)CCl", "barrier": 3.17, "reaction_energy": -0.15, "error": 0.02}]}

{"reactant": "O=C(F)C1CSCS1", "reactions_ev": [{"product": "O/C(F)=C\\CSC=S", "barrier": 2.5, "reaction_energy": 1.09, "error": 0.03}, {"product": "F.O=C=C1CSCS1", "barrier": 2.56, "reaction_energy": 1.49, "error": 0.02, "type": "loss of hydrogen fluoride"}, {"product": "C=C(SCS)C(=O)F", "barrier": 2.77, "reaction_energy": 0.77, "error": 0.02}, {"product": "F[C@]12CSCS[C@H]1O2", "barrier": 2.97, "reaction_energy": 1.39, "error": 0.02}, {"product": "[CH2-][S+]1SCC1C(=O)F", "barrier": 3.06, "reaction_energy": 2.01, "error": 0.09, "type": "[1,2] shift of a group"}, {"product": "O/C(F)=C1/CSCS1", "barrier": 3.26, "reaction_energy": 0.84, "error": 0.02, "type": "[1,3] hydrogen shift"}]}